Isomers, calculated energies in kcal/mol (gas phase, electronic energies; best shapes found; machine-learned potential, ±0.5 kcal/mol)

C=NCCC(=N)CC  0.0
CCC1=NN(C)CC1  0.6
CCC1(/N=N/C)CC1  25.3
CC=C=NN(C)CC  35.6
CCC1=CC[NH+](C)[N-]1  37.8

CC1=C(Cl)CC=N1  0.0
C=C1C=NC1(C)Cl  27.4
C=C1NC(C)=C1Cl  32.4
CC1=N[C@H]2C[C@@]12Cl  44.8

CC1=NCCC1Cl  0.0
C=C(Cl)C1CCN1  32.9
CC1=NC1CCCl  34.9
C[C@]1(Cl)[C@H]2CCN21  41.6

CC(C)CC1CS1  0.0
CC(C)CCC=S  2.9
CC(C)C/C=C/S  4.1